Lowest calculated barriers found (gas phase, no zero-point energy; products apart; closed-shell steps only; machine-learned potential)

Reactions of COC/C(C)=N/C(=C/F)N=O
1. COC[C@@]1(C)N=C(N=O)[C@@H]1F; ΔE 22 ± 9 kJ/mol, barrier 167 ± 9 kJ/mol
2. C=C(COC)/N=C(\CF)N=O; ΔE 19 ± 9 kJ/mol, barrier 177 ± 3 kJ/mol
3. C=C(C)N/C(=C/F)N=O.C=O; ΔE 57 ± 3 kJ/mol, barrier 240 ± 3 kJ/mol

Reactions of O[C@@H]1[C@@H](C=S)CO[C@@H]1Cl
1. O=CC(Cl)OC/C=C/S; ΔE 63 ± 3 kJ/mol, barrier 155 ± 3 kJ/mol
2. O.S=CC1=CC(Cl)OC1; ΔE 34 ± 3 kJ/mol, barrier 250 ± 3 kJ/mol
3. O[C@@H]1/C(=C\S)CO[C@@H]1Cl; ΔE -2 ± 3 kJ/mol, barrier 255 ± 3 kJ/mol
4. O=C[C@H](O)[C@@H](C=S)CCl; ΔE 10 ± 3 kJ/mol, barrier 277 ± 3 kJ/mol
5. S[C@H]1O[C@@H]2[C@@H]1CO[C@@H]2Cl; ΔE 179 ± 3 kJ/mol, barrier 341 ± 3 kJ/mol

Reactions of CCN(C)[C@@H](F)[C@]1(OC)CO1
1. CCN(C)[C@@H](F)[C@@H](C=O)OC; ΔE -62 ± 3 kJ/mol, barrier 230 ± 3 kJ/mol
2. CCN(C)/C(F)=C(/CO)OC; ΔE -11 ± 3 kJ/mol, barrier 267 ± 3 kJ/mol

Reactions of CC/N=C(/CC)C(N)=S
1. CC/N=C(/CC)C(=N)S; ΔE 50 ± 3 kJ/mol, barrier 165 ± 3 kJ/mol
2. C/C=N/C(CC)=C(\[NH3+])[S-]; ΔE 86 ± 3 kJ/mol, barrier 226 ± 3 kJ/mol
3. C/C=C(/NCC)C(N)=S; ΔE 6 ± 3 kJ/mol, barrier 272 ± 3 kJ/mol
4. C/C=[NH+]/C(CC)=C(/N)[S-]; ΔE 40 ± 3 kJ/mol, barrier 276 ± 3 kJ/mol
5. C=N/C(CC)=C(/N)SC; ΔE 86 ± 3 kJ/mol, barrier 336 ± 3 kJ/mol